Easiest reactions found, calculated (gas phase, electronic energies; reactants and products apart; closed-shell steps only; machine-learned potential)

C/C=N/C(Cl)=C=O

| product | barrier (kJ/mol) | reaction energy (kJ/mol) |
|---|---|---|
| CC1N=C(Cl)C1=O | 119 ± 2 | -22 ± 2 |
| CC#N.OC#CCl | 283 ± 2 | 144 ± 2 |

C=CC(CC#N)O/C=C/CO

| product | barrier (kJ/mol) | reaction energy (kJ/mol) |
|---|---|---|
| N#CC/C=C/CC(C=O)CO | 132 ± 3 | -72 ± 3 |
| C/C=C/CC#N.O=C=CCO | 214 ± 3 | 16 ± 3 |
| C=C[C-](CC#N)/[O+]=C\CCO | 237 ± 3 | 174 ± 3 |
| C=C/C=C/C#N.O/C=C/CO | 271 ± 3 | 40 ± 3 |
| C[C@H]1[C@H](C#N)[C@H]1O/C=C/CO | 324 ± 9 | 16 ± 3 |
| C/C=C(\CC#N)O/C=C/CO | 361 ± 9 | -12 ± 3 |

CC[C@]1(N)C=CC[C@@H]1NC

| product | barrier (kJ/mol) | reaction energy (kJ/mol) |
|---|---|---|
| CC[C@]1(N)C[C@@H]2CN[C@H]1C2 | 263 ± 9 | -49 ± 3 |
| CC/C(N)=C/[C@H]1C[C@@H]1NC | 279 ± 9 | 74 ± 3 |
| CC/C(N)=C/CC/C=N/C | 307 ± 3 | 21 ± 3 |
| CCC1=C(NC)CC=C1.N | 322 ± 3 | 31 ± 3 |
| CC[C@]12N[C@H]1CC[C@@H]2NC | 337 ± 3 | 35 ± 3 |
| CC.CNC1CC=CC1=N | 421 ± 3 | 52 ± 3 |

C=C1C(=S)CC(CS)=C1C

| product | barrier (kJ/mol) | reaction energy (kJ/mol) |
|---|---|---|
| C=C1C(C)=C(CS)[C@H]2S[C@@H]12 | 217 ± 9 | 18 ± 3 |
| CC1=C(C)C2(CS2)CC1=S | 247 ± 3 | -28 ± 3 |

C=CSC(=O)C(=O)C#N

| product | barrier (kJ/mol) | reaction energy (kJ/mol) |
|---|---|---|
| N#CC(=C=O)OCC=S | 191 ± 3 | 126 ± 3 |
| C=COC(=S)C(=O)C#N | 243 ± 3 | 49 ± 3 |
| O=C1SC2CN=C=C1O2 | 293 ± 3 | 223 ± 3 |

C/C(N)=C\C#N.O=C=C1C2CN12

| product | barrier (kJ/mol) | reaction energy (kJ/mol) |
|---|---|---|
| CC(=N)[C@H](C#N)/C(O)=C1/[C@@H]2CN12 | 17 ± 4 | -92 ± 4 |
| CC(=N)[C@H](C#N)/C(O)=C1/[C@H]2CN12 | 43 ± 4 | -90 ± 4 |
| C/C(=C\C#N)NC(=O)[C@H]1[C@@H]2CN21 | 139 ± 4 | -251 ± 4 |
| N#C/C=C(/N)C[C@]1(C=O)[C@@H]2CN21 | 176 ± 9 | -167 ± 4 |

CC(=C=O)C(O)=C=N

| product | barrier (kJ/mol) | reaction energy (kJ/mol) |
|---|---|---|
| CC1=C(O)C(=N)C1=O | 47 ± 2 | -122 ± 2 |
| C/C([C]O)=C(\O)C#N | 140 ± 2 | 87 ± 2 |
| CC1C(=O)C(=N)C1=O | 235 ± 2 | -84 ± 2 |

NC1=C(Br)C(Br)SC1

| product | barrier (kJ/mol) | reaction energy (kJ/mol) |
|---|---|---|
| Br.Nc1cscc1Br | 86 ± 2 | 20 ± 2 |
| NC1=C(Br)[CH-][S+](Br)C1 | 109 ± 2 | 78 ± 2 |
| C=C(N)C(Br)(Br)C=S | 244 ± 9 | 121 ± 2 |
| Nc1csc(Br)c1Br.[H][H] | 291 ± 2 | 105 ± 2 |